Isomers by computed energy, kcal/mol (gas phase, electronic energies; best shapes found; ±0.5 kcal/mol)

isomer,energy
BCC(=C=S)SN,0.0
BC/C(=C\[S-])[S+]=N,12.3
N=[S+][BH2-]CC=C=S,19.5

isomer,energy
C=CC(=O)C(=C)S,0.0
C/C=C1/OCC1=S,17.0
C=CC1=C(S)CO1,26.1
C/C=C1\OC=C1S,27.9
SC12CC=C1OC2,65.7

isomer,energy
O=C1CCSN1,0.0
OC1C=NSC1,16.6
O=C1CNSC1,18.0
OC1C=CSN1,22.2
OC1=CNSC1,27.1
C1SN[C@H]2O[C@@H]12,38.2

isomer,energy
C[C@@H](C(N)=S)[C@H](C)O,0.0
C[C@@H](C(=N)S)[C@H](C)O,9.9
C/C(=C(\N)S)C(C)O,17.2

isomer,energy
N[C@H]1C[C@@]12CC[Si@@H]2Cl,0.0
N[C@H]1C[C@@H]1[Si]1(Cl)CC1,7.6
CC(Cl)(C=N)[SiH]1CC1,35.4
N/C=C/C(Cl)[SiH]1CC1,37.5
N[C@H]1C[C@@]1(Cl)[SiH]1CC1,46.3
CC(N)C(Cl)=[Si]1CC1,67.5

isomer,energy
C=C=C1[C@H](S)[C@@H](C)C[C@@]12CP2,0.0
C=C=C1/C(=C/P)C[C@H](C)[C@H]1S,1.0
C=C=C(C=S)/C(=C/P)CCC,17.9